Lowest calculated barriers found (electronic energies, gas phase; products apart; machine-learned potential, ±0.6 kcal/mol)

C=N[C@H](OC)[C@H](C)C#N
→ C/N=C/C(C)C#N.C=O: Ea = 45.9 kcal/mol, reaction energy 11.9 kcal/mol
→ CC=C=NC/N=C/OC: Ea = 47.0 kcal/mol, reaction energy 19.7 kcal/mol
→ C/N=C/OC.C=CC#N: Ea = 56.8 kcal/mol, reaction energy 15.4 kcal/mol
→ C=N[C@@H]1OCC(=N)[C@H]1C: Ea = 95.2 kcal/mol, reaction energy -2.1 kcal/mol

* * *

CPSC(C#N)OCN
→ CP=S.N=C=COCN: Ea = 43.2 kcal/mol, reaction energy 39.5 kcal/mol
→ CPOCN.N#CC=S: Ea = 50.3 kcal/mol, reaction energy 19.4 kcal/mol
→ CPSC1OCNC1=N: Ea = 63.7 kcal/mol, reaction energy -8.7 kcal/mol

* * *

C=C[C@H](OCC)[C@@H](O)F
→ C=CC(C=O)OCC.F: Ea = 49.6 kcal/mol, reaction energy 15.1 kcal/mol
→ C/C=C/C(O)F.CC=O: Ea = 52.5 kcal/mol, reaction energy 4.8 kcal/mol

* * *

CN/C(=C\C#CO)CCO
→ C/N=C(/C=C=CO)CCO: Ea = 38.1 kcal/mol, reaction energy -7.5 kcal/mol
→ C/[NH+]=C(\C=C=C[O-])CCO: Ea = 58.1 kcal/mol, reaction energy 14.7 kcal/mol
→ C=C/C(=C/C#CO)NC.O: Ea = 73.0 kcal/mol, reaction energy 10.6 kcal/mol